Calculated reaction path (gas phase, no zero-point energy; from a machine-learned potential, ±0.7 kcal/mol)

C=CC(C)(C)C → C=C.C=C(C)C (loss of ethylene)

Reactant (Å):
C -1.20 0.55 0.02
C -1.32 1.88 -0.08
C 0.08 -0.25 -0.02
C -0.01 -1.23 -1.20
C 1.31 0.63 -0.18
C 0.18 -1.05 1.28
H -2.10 -0.04 0.15
H -0.46 2.52 -0.21
H -2.29 2.35 -0.03
H 0.86 -1.88 -1.21
H -0.05 -0.69 -2.14
H -0.90 -1.85 -1.12
H 1.27 1.21 -1.10
H 2.20 0.01 -0.21
H 1.41 1.32 0.66
H 0.24 -0.38 2.14
H -0.69 -1.70 1.41
H 1.07 -1.68 1.27

Transition state (Å), 83 kcal/mol above it:
C -1.07 0.46 0.32
C -1.19 1.86 0.09
C 0.15 -0.37 -0.08
C -0.09 -1.26 -1.29
C 1.39 0.49 -0.28
C 0.24 -1.11 1.23
H -1.99 -0.12 0.21
H -0.34 2.44 -0.25
H -2.01 2.40 0.53
H 0.77 -1.91 -1.47
H -0.25 -0.66 -2.19
H -0.96 -1.90 -1.14
H 1.31 1.11 -1.17
H 2.27 -0.15 -0.39
H 1.56 1.14 0.58
H -0.88 0.26 1.51
H -0.45 -1.92 1.42
H 1.13 -1.04 1.85

Product (Å), at 23 kcal/mol:
C -1.93 1.07 0.35
C -1.89 2.01 -0.60
C 0.85 -0.91 0.18
C 0.58 -1.27 -1.24
C 1.64 0.34 0.39
C 0.42 -1.66 1.20
H -2.50 0.16 0.22
H -2.43 1.89 -1.53
H -1.31 2.91 -0.47
H 1.51 -1.38 -1.80
H 0.00 -0.48 -1.73
H 0.02 -2.20 -1.32
H 1.12 1.19 -0.05
H 2.61 0.27 -0.11
H 1.82 0.54 1.45
H -1.38 1.18 1.27
H -0.15 -2.56 1.04
H 0.63 -1.38 2.23

Changing bonds at start, saddle and product (Å; atoms numbered as listed): C1-C3 1.51, 1.53, 3.42; C6-H16 1.09, 1.79, 3.36; C1-H16 2.73, 1.22, 1.08


C=C(O)[C@@](C)(F)[C@@H]([SiH3])C=O → C[C@@]1(F)C(=O)C[C@H](O)[C@@H]1[SiH3]

Reactant (Å):
C 0.63 -2.17 -1.36
C -0.21 -1.13 -1.30
O -1.42 -1.20 -1.89
C 0.14 0.18 -0.60
C 1.60 0.55 -0.79
F -0.61 1.19 -1.20
C -0.24 0.15 0.89
Si 0.10 1.79 1.82
C -1.67 -0.21 1.18
O -2.58 -0.17 0.39
H 1.62 -2.11 -0.96
H 0.31 -3.08 -1.83
H -2.00 -0.53 -1.48
H 2.25 -0.11 -0.23
H 1.85 0.50 -1.85
H 1.76 1.57 -0.45
H 0.38 -0.59 1.40
H -0.54 1.68 3.14
H -0.46 2.93 1.08
H 1.55 1.95 2.00
H -1.86 -0.50 2.23

Transition state (Å), 30 kcal/mol above it:
C -0.14 -2.04 -0.62
C -0.24 -0.82 -1.27
O -1.31 -0.48 -1.89
C 0.61 0.31 -0.66
C 2.10 0.13 -0.74
F 0.30 1.50 -1.32
C 0.04 0.33 0.77
Si -0.51 2.04 1.37
C -1.11 -0.69 0.78
O -2.24 -0.38 0.26
H 0.75 -2.32 -0.09
H -0.88 -2.80 -0.85
H -2.01 -0.28 -0.93
H 2.41 -0.81 -0.29
H 2.42 0.14 -1.78
H 2.59 0.95 -0.21
H 0.81 -0.03 1.46
H -0.98 1.88 2.76
H -1.58 2.59 0.53
H 0.67 2.92 1.36
H -1.12 -1.45 1.56

Product (Å), at -19 kcal/mol:
C -0.75 -1.87 -0.43
C 0.14 -1.11 -1.40
O 0.57 -1.50 -2.45
C 0.46 0.27 -0.78
C 1.77 0.86 -1.21
F -0.58 1.09 -1.28
C 0.21 0.06 0.70
Si -0.05 1.61 1.75
C -0.98 -0.92 0.75
O -2.22 -0.25 0.69
H -0.22 -2.77 -0.13
H -1.68 -2.18 -0.91
H -2.21 0.33 -0.08
H 2.60 0.26 -0.82
H 1.83 0.86 -2.29
H 1.87 1.87 -0.84
H 1.10 -0.45 1.10
H -0.42 1.18 3.11
H -1.09 2.49 1.19
H 1.22 2.35 1.81
H -1.00 -1.46 1.70

Changing bonds at start, saddle and product (Å; atoms numbered as listed): O3-H13 0.97, 1.21, 4.08; C1-C9 3.94, 2.18, 1.53; O10-H13 2.00, 1.22, 0.96